Computed barriers for different R in [R]C1COC1=O (loss of carbon monoxide) (electronic energies, gas phase; products apart; closed-shell steps only; lowest routes found)

R = chloromethyl: O=C1OCC1CCl → O=CCCCl.[C-]#[O+]

| R | barrier (eV) | reaction energy (eV) |
|---|---|---|
| amino | 2.55 ± 0.02 | 0.25 ± 0.02 |
| cyano | 3.40 ± 0.09 | 0.14 ± 0.02 |
| 4-fluorophenyl | 3.24 ± 0.04 | 0.26 ± 0.04 |
| formyl | 3.50 ± 0.09 | 0.28 ± 0.01 |
| H | 3.67 ± 0.01 | 0.20 ± 0.01 |
| chloromethyl | 3.65 ± 0.02 | 0.24 ± 0.02 |
| 4-pyridyl | 3.33 ± 0.03 | 0.25 ± 0.03 |
| methoxycarbonyl | 3.58 ± 0.02 | 0.24 ± 0.02 |
| vinyl | 3.21 ± 0.01 | 0.28 ± 0.01 |
| trifluoromethoxy | 3.24 ± 0.03 | 0.17 ± 0.03 |
| ethynyl | 3.29 ± 0.02 | 0.21 ± 0.01 |